Calculated reaction energies (gas phase, no zero-point energy; products apart; closed-shell steps only; machine-learned potential)

# O=C(CB(O)O)SCc1ccc(Cl)cc1
→ C=C1C=CC(Cl)=CC1OC(=S)CB(O)O: reaction energy 44.3 ± 1.1 kcal/mol
→ CB(O)OC(=O)SCc1ccc(Cl)cc1: reaction energy 0.3 ± 1.1 kcal/mol

# CC(O)C1(N)CC1
→ CCC(=N)C(C)O: reaction energy -14.8 ± 0.5 kcal/mol
→ C=CC1(N)CC1.O: reaction energy 16.3 ± 0.5 kcal/mol
→ C[C@@H](O)[C@@]1([NH3+])[CH-]C1: reaction energy 69.8 ± 0.5 kcal/mol
→ C[C-](O)C1([NH3+])CC1: reaction energy 76.3 ± 0.5 kcal/mol
→ C.NC1(C=O)CC1: reaction energy 8.6 ± 0.5 kcal/mol
→ CC=O.NC1CC1: reaction energy 17.2 ± 0.5 kcal/mol

# CN(C)CC(=O)SCN
→ C=N.CN(C)CC(O)=S: reaction energy 25.2 ± 0.6 kcal/mol
→ CN(C)CC(=S)OCN: reaction energy 8.6 ± 0.6 kcal/mol
→ CN(C)CC1(O)NCS1: reaction energy 16.4 ± 0.6 kcal/mol
→ CN(C)C=C=O.NCS: reaction energy 40.4 ± 0.6 kcal/mol
→ CN(C)/C=C(/O)SCN: reaction energy 18.3 ± 0.6 kcal/mol
→ C=C(O)SCN.C=NC: reaction energy 33.0 ± 0.6 kcal/mol

# CC/C=C/C(CO)CO
→ C=O.CCC/C=C/CO: reaction energy 20.8 ± 0.4 kcal/mol
→ CC[C@@H]1C[C@@H](CO)CO1: reaction energy -10.8 ± 0.4 kcal/mol
→ CCC1CC1(CO)CO: reaction energy 5.1 ± 0.4 kcal/mol
→ C=O.CC/C=C/CCO: reaction energy 20.9 ± 0.4 kcal/mol
→ CC/C=C/CC(O)CO: reaction energy -3.1 ± 0.4 kcal/mol